Easiest reactions found, calculated (electronic energies, gas phase; reactants and products apart; machine-learned potential, ±0.02 eV)

reaction, barrier, reaction energy (eV)
FC1=C(CS)CC1>>C=C(F)C(=C)CS  1.59  -0.33
FC1=C(CS)CC1>>F[C@H]1CC[C@@]12CS2  2.70  -0.23
FC1=C(CS)CC1>>C=C1CC=C1F.S  2.82  0.96
FC1=C(CS)CC1>>FCC1=C(CS)C1  4.32  1.18
C=COC(=C)Cl.COCC(P)Cl>>C=C(Cl)O[C@H](C)P[C@@H](Cl)COC  1.77  -1.17
C=COC(=C)Cl.COCC(P)Cl>>C=CO[C@](C)(Cl)[C@H](OC)[C@H](P)Cl  3.93  -1.19